Computed reactions, easiest found (gas phase, electronic energies; reactants and products apart; closed-shell steps only)

product, barrier, reaction energy (eV)

From C=C(Br)/N=C1\SC1F
F/C=C1\N=C(Br)CS1	1.25 ± 0.03	-1.01 ± 0.02
C=C=N/C(=C\F)SBr	1.50 ± 0.02	0.15 ± 0.03
F[C@H]1S[C@@]12CC(Br)=N2	1.90 ± 0.02	-0.02 ± 0.02
C=C(Br)N=C=C(F)S	2.56 ± 0.02	0.55 ± 0.02
C=C(Br)/N=C\C(F)=S	2.61 ± 0.02	-0.14 ± 0.02
From CC/C=C(\N)O.CCCSSC
CC/C=C(\N)CCCSSC.O	4.17 ± 0.04	-0.27 ± 0.04
CC[C@H]([C@@H](N)O)[C@@H](CC)SSC	4.22 ± 0.04	-0.81 ± 0.04
From C[Si@H]1C[C@@H](Cl)C1=O
C[Si@H]1C[C@H]1Cl.[C-]#[O+]	1.77 ± 0.02	0.64 ± 0.02
C=CC(=O)[SiH](C)Cl	2.16 ± 0.02	-1.42 ± 0.02
C[SiH]1C=CC1=O.Cl	2.51 ± 0.02	0.58 ± 0.02
C[Si](=C=O)CCCl	2.96 ± 0.02	0.45 ± 0.02
From NC1N=C1CC=S
N=C([C]N)CC=S	1.83 ± 0.02	0.38 ± 0.02
NC1N=C1/C=C/S	2.31 ± 0.02	-0.25 ± 0.02
NC1N=C1/C=C\S	2.36 ± 0.02	-0.32 ± 0.02
N=C(C=[NH2+])/C=C/[S-]	2.64 ± 0.02	-0.41 ± 0.09
From CN(N)C=S.O=C(F)/C=C\F
CN(C=S)NC(=O)/C=C\F.F	1.31 ± 0.03	-0.35 ± 0.03
From C=C1N=C(C)N=CN1
C=C=N/C(C)=N\C=N	1.87 ± 0.02	1.58 ± 0.02
Cc1ncnc(C)n1	2.36 ± 0.02	-0.85 ± 0.02
C=C1N=CN=C(C)N1	2.98 ± 0.02	-0.02 ± 0.02